Computed reactions, easiest found (electronic energies, gas phase; relative to separate molecules; closed-shell steps only)

CNC1CC=CO1

| product | barrier (kcal/mol) | reaction energy (kcal/mol) | kind |
|---|---|---|---|
| C/N=C\C/C=C\O | 48.3 ± 0.5 | 11.3 ± 0.5 |  |
| CNC/C=C\C=O | 52.3 ± 0.5 | 7.9 ± 0.5 |  |
| CN/C=C/CC=O | 60.4 ± 0.5 | 4.2 ± 0.5 |  |
| C=CCO/C=N/C | 69.9 ± 0.5 | 9.9 ± 0.5 |  |
| CC(C=O)CC=N | 82.6 ± 0.5 | -5.6 ± 0.5 |  |
| C/C=C\O/C=N/C | 103.9 ± 0.5 | 7.1 ± 0.5 |  |


C/C=C(\CC)CCCS

| product | barrier (kcal/mol) | reaction energy (kcal/mol) | kind |
|---|---|---|---|
| CC[C@@H]1CCCS[C@H]1C | 57.4 ± 2.1 | -19.4 ± 0.6 |  |


CC(=S)/N=C/Br.N=CSC1=CN1

| product | barrier (kcal/mol) | reaction energy (kcal/mol) | kind |
|---|---|---|---|
| CC1=N[C@@H](Br)[C@H]2N[C@@]2(SC=N)S1 | 0.4 ± 0.8 | -81.0 ± 0.8 | [4+2] cycloaddition |


C/C(N)=C\O.C[C@@]12CO[C@@H]1S2

| product | barrier (kcal/mol) | reaction energy (kcal/mol) | kind |
|---|---|---|---|
| CC(=N)[C@@H](O)[C@H]1OC[C@@]1(C)S | 22.2 ± 0.8 | -37.8 ± 0.8 |  |
| C[C@]1(N)OC[C@@]2(C)S[C@H]2[C@@H]1O | 55.9 ± 0.8 | -56.0 ± 0.8 |  |